[R]C1CC=CCC1 (retro-[4+2] cycloaddition): calculated barriers for 13 substituents R (gas phase, electronic energies; products apart; closed-shell steps only; lowest routes found; machine-learned potential)

R = fluoromethyl: FCC1CC=CCC1 → C=CC=C.C=CCF

| R | barrier (kJ/mol) | reaction energy (kJ/mol) |
|---|---|---|
| trimethylsilyl | 267 ± 3 | +175 ± 3 |
| cyano | 268 ± 2 | +187 ± 2 |
| methylsulfonyl | 271 ± 3 | +201 ± 3 |
| fluoromethyl | 281 ± 2 | +190 ± 2 |
| ethyl | 281 ± 1 | +182 ± 1 |
| methyl | 283 ± 1 | +183 ± 1 |
| aminomethyl | 283 ± 2 | +184 ± 2 |
| difluoromethyl | 285 ± 3 | +195 ± 3 |
| tert-butyl | 286 ± 2 | +175 ± 2 |
| 2-hydroxyethyl | 287 ± 2 | +177 ± 2 |
| 2-oxopropyl | 288 ± 2 | +188 ± 2 |
| isopropyl | 291 ± 2 | +178 ± 2 |
| trifluoromethoxy | 294 ± 3 | +194 ± 3 |